Calculated relative energies of isomers, kcal/mol (electronic energies, gas phase; best shapes found; ±0.5 kcal/mol)

| isomer | energy |
|---|---|
| O=CCC/N=C/F | 0.0 |
| ON1CC=CC1F | 29.2 |
| F[C@@H]1[C@H]2CCN1O2 | 49.2 |

| isomer | energy |
|---|---|
| C/C=C(\P)C(C)=O | 0.0 |
| CCC1=[PH]2OC12C | 2.8 |
| CC=C=C(C)OP | 22.4 |